Computed reactions and their energies (gas phase, electronic energies; products apart; closed-shell steps only; machine-learned potential, ±3 kJ/mol)

From OC1(S)CCCC(S)=C1F

| product | reaction energy (kJ/mol) |
|---|---|
| FC1=C(S)CCCC1=S.O | +25 |
| O=C1CCCC(S)=C1F.S | +27 |
| OC1=C(F)C(S)=CCC1.S | +84 |
| OC1=C(F)C(=S)CCC1.S | +62 |
| OC1=CCCC(S)=C1F.S | +80 |
| FC1=C(S)CCC=C1S.O | +58 |
| O=C(S)CCC/C(S)=C/F | +27 |
| F[C@@]12O[C@]1(S)CCC[C@H]2S | +37 |

From C=C1C[C@@H](C)[C@@H](O)[C@H]1C

| product | reaction energy (kJ/mol) |
|---|---|
| C/C=C(\C)CC(C)C=O | +29 |
| C=C[C@@H](O)[C@@H](C)C(=C)C | +73 |
| C=C(CC)CC(C)C=O | +33 |
| C=C(CCC)C(C)C=O | +35 |
| C[C@@H]1[C@H](O)[C@]2(C)C[C@]12C | +97 |

From C=N[C@@]1(C)C[C@@H](C)SC1=O

| product | reaction energy (kJ/mol) |
|---|---|
| C=CCC(C)(N=C)C(O)=S | +105 |
| C=NC(C)(C=O)CC(C)=S | +123 |
| C[C@@H]1C[C@]2(C)N=CO[C@@H]2S1 | -28 |